Computed reactions, easiest found (gas phase, no zero-point energy; products apart; closed-shell steps only; from a machine-learned potential)

reaction, barrier, reaction energy (eV)
C=C(C)CP >> CC1(C)CP1  2.44 ± 0.02  -0.18 ± 0.02
CC1=NN2CC(=C1)CNS2 >> CC1=[N+]=NCC(CN[S-])=C1  0.80 ± 0.09  +0.43 ± 0.09
CC1=NN2CC(=C1)CNS2 >> CC1=CC2(CN=N1)CNS2  0.87 ± 0.03  -0.18 ± 0.03
CC1=NN2CC(=C1)CNS2 >> C=C1/C=C(C)\N=N\SNC1  1.53 ± 0.03  +0.27 ± 0.03
CC1=NN2CC(=C1)CNS2 >> CC1=CC2=CNSN(C2)N1  2.31 ± 0.03  +0.14 ± 0.03
CC1=NN2CC(=C1)CNS2 >> Cc1cc(CN[S-])cn[nH+]1  2.77 ± 0.03  -0.69 ± 0.09
CC1=NN2CC(=C1)CNS2 >> C=C(C#CC)CNS.N#N  3.05 ± 0.03  -1.48 ± 0.03
CC1=NN2CC(=C1)CNS2 >> CC1=NNC=C2CNSC21  3.55 ± 0.03  -1.57 ± 0.03
Cc1ccc(CPC(F)(F)F)cc1 >> Cc1ccc(CP=C(F)F)cc1.F  2.77 ± 0.04  +1.09 ± 0.04
S=C(Cl)C1=NCC1 >> C=NC(=C)C(=S)Cl  1.54 ± 0.02  -0.04 ± 0.02
S=C(Cl)C1=NCC1 >> Cl.S=C=C1CC=N1  2.68 ± 0.02  +1.24 ± 0.02
S=C(Cl)C1=NCC1 >> S/C(Cl)=C1\CC=N1  2.89 ± 0.02  +0.36 ± 0.02
S=C(Cl)C1=NCC1 >> [S-]/C(Cl)=C1\CC=[NH+]1  2.95 ± 0.03  +0.84 ± 0.02
CCC1=CC(CC)CC1=S >> CCC1=CC(CC)C=C1S  2.73 ± 0.03  +0.34 ± 0.03
CCC1=CC(CC)CC1=S >> CCC1=CC(CC)=C(S)C1  3.04 ± 0.03  +0.22 ± 0.03
CCC1=CC(CC)CC1=S >> CCC1CC(=S)C2(CC2)C1  3.32 ± 0.09  +0.52 ± 0.03
CCC1=CC(CC)CC1=S >> CCC1=C(S)C[C@H]2[C@@H](C)[C@@H]12  3.39 ± 0.09  +0.69 ± 0.03
OCCC1CCCCN1 >> C=CC1CCCCN1.O  3.21 ± 0.03  +0.74 ± 0.03
OCCC1CCCCN1 >> NCCCC/C=C/CO  3.42 ± 0.03  +0.90 ± 0.03
OCCC1CCCCN1 >> CCCC/N=C/CCO  4.73 ± 0.03  +0.67 ± 0.03
OCCC1CCCCN1 >> C=NC(CCC)CCO  4.81 ± 0.03  +0.84 ± 0.03